Calculated start, saddle point and product (electronic energies, gas phase; from a machine-learned potential, ±0.4 kcal/mol)

O/N=C1\C2CN12 → C=CN=C=NO

10
reactant, positions in Å
O -1.88 -0.66 -1.50
N -1.67 0.26 -0.44
C -0.53 0.08 0.05
C 0.72 -0.61 0.20
C 1.49 0.62 0.47
N 0.18 0.52 1.18
H -2.77 -0.43 -1.78
H 0.90 -1.61 0.55
H 1.57 1.36 -0.32
H 2.33 0.55 1.14

10
transition state, 28.7 kcal/mol above the reactant
O -1.62 -0.49 -1.54
N -1.80 0.27 -0.35
C -0.72 0.26 0.33
C 0.58 -0.43 0.46
C 1.69 0.36 0.17
N -0.13 0.67 1.42
H -2.51 -0.51 -1.89
H 0.63 -1.46 0.78
H 1.53 1.35 -0.24
H 2.69 0.05 0.41

10
product, -29.2 kcal/mol relative to the reactant
O -2.67 0.05 -1.70
N -2.27 0.13 -0.34
C -1.06 0.33 -0.17
C 1.09 -0.29 0.41
C 2.32 0.12 0.74
N 0.07 0.65 0.17
H -3.61 -0.13 -1.61
H 0.84 -1.34 0.33
H 2.54 1.17 0.82
H 3.10 -0.60 0.92

Bond lengths, start to saddle to product (Å; atoms in order): C3-C4 1.44, 1.48, 2.32; C5-N6 1.49, 2.22, 2.38